Lowest calculated barriers found (gas phase, electronic energies; relative to separate molecules; from a machine-learned potential)

**PNCC=S.[S-]C1=CC[NH+]=C1**
  S=CCNPC1CNCC1=S   barrier 0.85 ± 0.03 eV   ΔE = -1.64 ± 0.03 eV  (addition)
  PNCC(S)SC1=CCN=C1   barrier 1.07 ± 0.09 eV   ΔE = -1.81 ± 0.03 eV  (addition)

**C#CC(C)N=C.OC1=C(F)C1O**
  C=N[C@@H](C)/C=C/O[C@@H]1C(O)=C1F   barrier 2.38 ± 0.04 eV   ΔE = -1.30 ± 0.04 eV  (addition)

**S=C=C=N[C@@]1(Br)[C@@H]2CC[C@H]1O2**
  S=C=C=N[C@@]12O[C@@H]1CC[C@H]2Br   barrier 1.77 ± 0.09 eV   ΔE = -0.60 ± 0.09 eV
  O=CCCC1C(=C=S)N=C1Br   barrier 2.30 ± 0.09 eV   ΔE = -1.04 ± 0.09 eV